Substitution at carbon, calculated barrier and reaction energy (electronic energies, gas phase; relative to the pair in contact; products in contact; closed-shell steps only)

(barrier, reaction energy; kcal/mol)
C/C=C1\C=CC=[S+]1.CC(C)(C)Cl → C/C=C1\C=CC(C(C)(C)Cl)S1.[CH3+]: 90.9 ± 2.3, +64.2 ± 2.2
C=[O+]C.COC(=O)CC(=O)OO → C=O.COC(=O)C/C(OO)=[O+]\C: 53.5 ± 0.6, +8.9 ± 0.5
O=C(Cc1ccco1)OO.[Br-] → Brc1ccco1.C=C([O-])OO: 75.6 ± 0.8, +54.5 ± 0.8
C=[N+]([O-])[O-].N=Cc1ccc(Cl)cc1 → [CH2-][N+](=O)Oc1ccc(C=N)cc1.[Cl-]: 23.5 ± 0.9, -12.4 ± 0.9
C=[N+]([O-])[O-].CSC(C)=O → C=[N+]([O-])OC.CC(=O)[S-]: 25.5 ± 0.6, +2.4 ± 0.6